Computed reactions and their energies (electronic energies, gas phase; reactants and products apart; closed-shell steps only)

From O=N/C(Br)=N/C1CC1=O
→ C=C/N=C(\Br)N=O.[C-]#[O+]: energy change -22.4 ± 0.6 kcal/mol
→ C=C([O-])C=[N+]=C(Br)N=O: energy change 19.1 ± 2.1 kcal/mol

* * *

From CPC1=CCO1.NOC(=O)Cl
→ CPC1(NOC(=O)Cl)CCO1: energy change -30.0 ± 0.8 kcal/mol
→ CP[C@@]1([C@](O)(Cl)ON)C=CO1: energy change -3.7 ± 0.8 kcal/mol

* * *

From CCC(=O)CC(C)SP
→ CC[C@@]1(O)C[C@@H](C)SP1: energy change -8.2 ± 0.6 kcal/mol
→ CC[C@@]1(O)C[C@H](C)SP1: energy change -6.8 ± 0.7 kcal/mol
→ CC[C@@H]1C[C@@H](C)SPO1: energy change -17.5 ± 0.6 kcal/mol
→ C=C(O)CC.C=CSP: energy change 37.0 ± 0.6 kcal/mol
→ C/C=C(/O)CC(C)SP: energy change 11.7 ± 0.6 kcal/mol
→ CC/C(O)=C/C(C)SP: energy change 10.0 ± 0.6 kcal/mol
→ CC.CC1CC(=O)PS1: energy change 3.5 ± 0.6 kcal/mol
→ C/C=C(\O)CC(C)SP: energy change 10.5 ± 0.6 kcal/mol

* * *

From NC(N)CSCS
→ C=S.NC(N)CS: energy change 24.1 ± 0.5 kcal/mol
→ N.N=CCSCS: energy change 13.5 ± 0.5 kcal/mol
→ CSCS.N=CN: energy change 9.7 ± 0.5 kcal/mol
→ NC(N)CSC=S.[H][H]: energy change 28.8 ± 0.5 kcal/mol

* * *

From C/C(Cl)=C(\C)[SiH](O)F
→ CC#CC.O[SiH](F)Cl: energy change 3.0 ± 0.6 kcal/mol
→ C=C=C(C)[SiH](O)F.Cl: energy change 28.3 ± 0.6 kcal/mol
→ C/C=C(\C)Cl.O=[SiH]F: energy change 47.1 ± 0.6 kcal/mol
→ C[C@@H](Cl)[C@@]1(C)O[Si@H]1F: energy change 33.4 ± 0.6 kcal/mol

* * *

From CC[C@@]1(Br)O[C@@H]1F
→ CCC(=O)C(F)Br: energy change -18.6 ± 0.5 kcal/mol
→ CCC(F)(Br)C=O: energy change -16.7 ± 0.5 kcal/mol
→ CCC(Br)C(=O)F: energy change -33.7 ± 0.5 kcal/mol
→ Br.C/C=C1\OC1F: energy change 28.0 ± 0.5 kcal/mol
→ C/C=C(\Br)C(O)F: energy change -15.6 ± 0.5 kcal/mol

* * *

From CC/N=N\CF.O=C1CONO1
→ CCN(/N=C\F)C1(O)CONO1: energy change -19.8 ± 0.8 kcal/mol

* * *

From CC1(O)CCCN1N
→ C=C(O)CCCNN: energy change 19.8 ± 0.6 kcal/mol
→ CC(=O)CCCNN: energy change 8.2 ± 0.6 kcal/mol
→ C.NN1CCCC1=O: energy change -4.8 ± 0.6 kcal/mol

* * *

From COC(Cl)CC(C)=C=CF
→ CO/C=C/C(C)=C=CF.Cl: energy change 18.1 ± 0.7 kcal/mol
→ C#CC(=C)CC(Cl)OC.F: energy change 9.2 ± 0.7 kcal/mol

* * *

From CC=C=NN(CC)C1SS1
→ CC/N=C\SSC(C)C#N: energy change -52.5 ± 0.7 kcal/mol
→ CCN1S[C@@H]1S[C@H](C)C#N: energy change -29.7 ± 0.7 kcal/mol
→ CC=C=NN(CC)C(=S)S: energy change -15.8 ± 0.7 kcal/mol

* * *

From CC(=S)/C=N/Cl
→ CC1=CN(Cl)S1: energy change 23.4 ± 0.4 kcal/mol
→ C=C1SC1NCl: energy change 18.5 ± 0.4 kcal/mol
→ CC(=S)C#N.Cl: energy change -16.4 ± 0.4 kcal/mol
→ C=C(S)/C=N/Cl: energy change 2.3 ± 0.4 kcal/mol
→ CC(S)=C=NCl: energy change 17.0 ± 0.4 kcal/mol
→ CC1(SCl)C=N1: energy change 10.6 ± 0.4 kcal/mol

* * *

From CCC(O)(S)ON
→ CCC(=O)ON.S: energy change -2.5 ± 0.5 kcal/mol
→ CCC(=S)ON.O: energy change 5.9 ± 0.5 kcal/mol
→ CCC(O)=S.NO: energy change 8.5 ± 0.5 kcal/mol
→ CCC(=O)S.NO: energy change 6.0 ± 0.5 kcal/mol